Calculated reaction energies (electronic energies, gas phase; reactants and products apart; ±0.6 kcal/mol)

product, reaction energy (kcal/mol)

# CN1C(=S)CCCC1O
C/N=C(\S)CCCC=O	+18.5
CNC(=S)CCCC=O	+6.6
CN1C(S)=CCCC1O	+17.5  ([1,3] hydrogen shift)
C[N+]1=CCCC=C1[S-].O	+44.1  (loss of water)
C/N=C(\S)CC/C=C\O	+22.9
CN1[C@H]2CCC[C@]1(S)O2	+33.4
CNC(=S)CC/C=C\O	+15.0
CO.S=C1CCCC=N1	+35.2  (loss of methanol)


# N=CC(O)CO.O=C(Cl)c1cocn1
O=C(Cl)C1=N[C@H]2N[C@H]([C@@H](O)CO)[C@@H]1O2	-1.6  ([4+2] cycloaddition)
O=C(Cl)C1(N/C=C(\O)CO)COC=N1	-4.7  (addition)
N=C[C@](O)(CO)[C@H]1OC=N/C1=C(/O)Cl	+3.3  (addition)